Computed reactions, easiest found (gas phase, no zero-point energy; products apart)

Start: O=C=C=C1C(Cl)CCN1S

| product | barrier (kcal/mol) | reaction energy (kcal/mol) | kind |
|---|---|---|---|
| O=C=CC1=[N+]([S-])CCC1Cl | 3.4 ± 0.7 | -14.3 ± 0.7 | [1,4] hydrogen shift |
| OC#CC1=C(Cl)CCN1S | 83.3 ± 0.7 | +30.1 ± 0.7 | [1,5] hydrogen shift |

Start: CCC1=C(Cl)C1C#N

| product | barrier (kcal/mol) | reaction energy (kcal/mol) | kind |
|---|---|---|---|
| CCC(Cl)=C=CC#N | 46.3 ± 2.1 | -15.6 ± 0.6 |  |
| CC=C=C(Cl)C=C=N | 47.0 ± 0.6 | +6.9 ± 0.6 |  |
| CC=C=C(Cl)CC#N | 62.0 ± 0.6 | -15.6 ± 0.6 |  |
| C/C=C1C(Cl)=C\1C#N.[H][H] | 80.4 ± 0.6 | +45.6 ± 0.6 | loss of hydrogen |